[1,4] shift of a group, calculated (gas phase, no zero-point energy; closed-shell steps only)

(reaction energy, barrier; kcal/mol)
- COC(N)(Cl)SN=S → COC(N)=S=NSCl: -7.3 ± 2.1, 18.0 ± 2.1
- C=C(C#N)OCBr → C=[O+][C-](C#N)CBr: 40.3 ± 0.5, 55.4 ± 0.5
- CB(O)C(C#N)C(C)=C=O → CB(O)O[C]/C(C)=C\C#N: 22.1 ± 0.7, 56.3 ± 2.1
- C=NNSC → CC/N=[NH+]\[S-]: -3.7 ± 0.3, 53.8 ± 0.4
- C#C/N=C1\C=[O+][CH-]1 → C#CN1C=C1C=O: -19.7 ± 2.1, 1.7 ± 2.1